Easiest reactions found, calculated (gas phase, no zero-point energy; products apart; closed-shell steps only)

CC1=C(Br)C(O)CS1
* Cc1sccc1Br.O, barrier 246 ± 2 kJ/mol; energy change -19 ± 2 kJ/mol
* CC1(O)SCC=C1Br, barrier 275 ± 2 kJ/mol; energy change +3 ± 2 kJ/mol
* CC(=S)[C@]1(Br)C[C@@H]1O, barrier 276 ± 9 kJ/mol; energy change +106 ± 2 kJ/mol
* C[C@]12O[C@H](CS1)[C@@H]2Br, barrier 282 ± 3 kJ/mol; energy change +68 ± 2 kJ/mol
* CC(=S)/C(Br)=C(\C)O, barrier 298 ± 2 kJ/mol; energy change +36 ± 2 kJ/mol
* C[C@H]1SC[C@@H]2O[C@]12Br, barrier 326 ± 2 kJ/mol; energy change +63 ± 2 kJ/mol
* C=C1SCC=C1Br.O, barrier 353 ± 2 kJ/mol; energy change +51 ± 2 kJ/mol
* C=C(O)C(Br)C(C)=S, barrier 358 ± 2 kJ/mol; energy change +65 ± 2 kJ/mol

---

C/C=C(/F)C(C)(O)F
* C/C=C(/F)C(C)=O.F, barrier 167 ± 2 kJ/mol; energy change +23 ± 2 kJ/mol
* C=C(O)/C(F)=C\C.F, barrier 237 ± 2 kJ/mol; energy change +71 ± 2 kJ/mol
* C=C/C(F)=C(/C)O.F, barrier 252 ± 2 kJ/mol; energy change +69 ± 2 kJ/mol
* CC#CC(C)(O)F.F, barrier 309 ± 2 kJ/mol; energy change +93 ± 2 kJ/mol
* C=C(F)/C(F)=C\C.O, barrier 325 ± 2 kJ/mol; energy change +84 ± 2 kJ/mol
* C/C=C/F.CC(=O)F, barrier 334 ± 2 kJ/mol; energy change +14 ± 2 kJ/mol
* C.C/C=C(/F)C(=O)F, barrier 370 ± 2 kJ/mol; energy change +16 ± 2 kJ/mol

---

CC(C)CC(=O)C=C=O
* CC(C)CC(O)=C=C=O, barrier 214 ± 2 kJ/mol; energy change +75 ± 2 kJ/mol
* CC(C)C1O/C1=C/C=O, barrier 245 ± 2 kJ/mol; energy change +134 ± 2 kJ/mol
* CC1CC(=O)CC(=O)C1, barrier 281 ± 2 kJ/mol; energy change -75 ± 2 kJ/mol
* CC(C)/C=C(\O)C=C=O, barrier 293 ± 2 kJ/mol; energy change +62 ± 2 kJ/mol
* C#CO.CC(C)C=C=O, barrier 328 ± 2 kJ/mol; energy change +281 ± 2 kJ/mol
* CC(C)CC(=O)C#CO, barrier 409 ± 2 kJ/mol; energy change +153 ± 2 kJ/mol